Loss of formaldehyde: 10 computed examples (gas phase, electronic energies; products apart, ions in contact; closed-shell steps only; ±3 kJ/mol)

reaction energy, barrier in kJ/mol
- COC/[NH+]=C(/C)CN → C=O.C=[NH+]C(C)CN: 35, 197
- CCC1(C=O)CCNC1 → C=O.CCC1=CNCC1: 108, 234
- COC1=CN(C)P(OC)C1 → C=O.COC1=CN(C)PC1: 152, 266
- C=CCC(OC)c1ccccc1 → C=CC/C=C1\C=CC=CC1.C=O: 181, 271
- COC1C=CCN1C=O → C=O.COC1C=CC=N1: 164, 346
- OCC1=CCCCC1F → C=O.FC1C=CCCC1: 87, 377
- N#C/C=C/CCO → C/C=C/C#N.C=O: 75, 390
- COC(CCO)c1ccccc1 → C=O.COC(C)c1ccccc1: 79, 392
- COC(=O)C(c1ccccc1)c1ccccc1 → C=O.O[C]C(c1ccccc1)c1ccccc1: 365, 437
- COC(=O)C(O)c1ccccc1 → C=O.O[C]C(O)c1ccccc1: 358, 450